Loss of bromomethane, calculated (gas phase, electronic energies; closed-shell steps only; machine-learned potential, ±0.5 kcal/mol)

(barrier; kcal/mol)
COC(C)(Br)CCCl | CBr.CC(=O)CCCl | 69
[BH3-][O+]=S(=O)(Cl)CBr | BOS(=O)Cl.CBr | 47
N/C(O)=C/CCBr | C=CC(N)=O.CBr | 57
C/C=C/N=C(/C)Br | CBr.[C-]#[N+]/C=C/C | 93